Computed reactions, easiest found (gas phase, electronic energies; relative to separate molecules; ±0.02 eV)

# C#N.COC(=O)CN=C=O
1. COC(=O)/C=N\C(=O)C=N; ΔE = +0.38 eV, barrier 1.95 eV
2. COC(=O)C/N=C(/O)C#N; ΔE = -0.05 eV, barrier 2.55 eV
3. COC(=O)C(C=N)N=C=O; ΔE = -0.35 eV, barrier 3.77 eV
4. N=CCOC(=O)CN=C=O; ΔE = -0.33 eV, barrier 4.28 eV

---

# C#CCN=C=O.C#N
1. C#C/C=N\C(=O)C=N; ΔE = +0.18 eV, barrier 1.91 eV
2. C=NC=C=CN=C=O; ΔE = -0.19 eV, barrier 1.93 eV
3. C#C/C=N\C(=O)N=C; ΔE = +0.22 eV, barrier 1.98 eV
4. C=C=C/N=C\N=C=O; ΔE = -0.59 eV, barrier 2.32 eV
5. N#C/C=C1/CN=C1O; ΔE = -0.85 eV, barrier 2.95 eV
6. N=CC#CCN=C=O; ΔE = -0.40 eV, barrier 3.47 eV
7. N#C/C=C/CN=C=O; ΔE = -1.94 eV, barrier 3.56 eV

---

# C#N.O=C=NCCl
1. C=NC(=O)/N=C\Cl; ΔE = +0.14 eV, barrier 1.80 eV
2. N=CC(=O)/N=C\Cl; ΔE = +0.12 eV, barrier 1.91 eV
3. N#C/C(O)=N\CCl; ΔE = -0.11 eV, barrier 2.45 eV
4. N=CC(Cl)N=C=O; ΔE = -0.44 eV, barrier 3.98 eV